Calculated barriers (gas phase, electronic energies; relative to separate molecules; closed-shell steps only; from a machine-learned potential)

Reactant: C=C(S)CCS.CSC=C(F)F
Product: CSC(C/C(S)=C/CS)C(F)F
Barrier: 173 ± 4 kJ/mol

Reactant: COC1COCN1
Product: C1=NCOC1.CO
Barrier: 240 ± 2 kJ/mol

Reactant: COC1COCN1
Product: C=NC(CO)OC
Barrier: 279 ± 2 kJ/mol

Reactant: COC1COCN1
Product: COCOCC=N
Barrier: 378 ± 2 kJ/mol

Reactant: COC1COCN1
Product: C=C(NCO)OC
Barrier: 397 ± 2 kJ/mol

Reactant: COC1COCN1
Product: CO/C=N\COC
Barrier: 411 ± 2 kJ/mol

Reactant: COC1COCN1
Product: CO/C=N/COC
Barrier: 449 ± 2 kJ/mol

Reactant: CCN=C=C(OC)C(C)=S
Product: CC/N=C/C(OC)=C1\CS1
Barrier: 198 ± 3 kJ/mol

Reactant: CCN=C=C(OC)C(C)=S
Product: C/C=N/C1=C(OC)C1(C)S
Barrier: 220 ± 3 kJ/mol

Reactant: CCN=C=C(OC)C(C)=S
Product: C/C=N/[C][C@@]1(OC)S[C@@H]1C
Barrier: 331 ± 9 kJ/mol